Calculated reactions, lowest barriers found (electronic energies, gas phase; reactants and products apart; closed-shell steps only; machine-learned potential)

reaction, barrier, reaction energy (kcal/mol)
CC1=C[C@@]2(Cl)C[C@@H]12>>CC1=CCC(Cl)=C1,24.1 ± 2.1,-47.3 ± 0.5
CC1=C[C@@]2(Cl)C[C@@H]12>>C[C@]12C=C(Cl)[C@H]1C2,32.0 ± 0.5,-1.8 ± 0.5
CC1=C[C@@]2(Cl)C[C@@H]12>>CC1=CC(CCl)=C1,46.8 ± 2.1,+14.3 ± 0.5
CC1=C[C@@]2(Cl)C[C@@H]12>>C=C1C=C(Cl)C1C,60.8 ± 2.1,-20.2 ± 0.5
CC1=C[C@@]2(Cl)C[C@@H]12>>C=C1C=C(Cl)CC1,61.2 ± 0.6,-45.9 ± 0.5
CC1=C[C@@]2(Cl)C[C@@H]12>>CC1C=CC(Cl)=C1,76.5 ± 0.6,-44.5 ± 0.5
C/C=C(\C)C/C(O)=C\C>>C/C=C(\C)CC(=O)CC,58.4 ± 0.4,-11.7 ± 0.4
C/C=C(\C)C/C(O)=C\C>>CC#CC/C(C)=C/C.O,81.3 ± 0.4,+25.6 ± 0.4
CC(N)=C=C=N/C=N/NN>>CC(=N)C#CN/C=N/NN,45.4 ± 0.7,+1.4 ± 0.7
CCC(N)(Cl)Cl.O=CC#CBr>>CCC(Cl)(Cl)NC(O)C#CBr,34.2 ± 0.8,-10.6 ± 0.8
CCC(N)(Cl)Cl.O=CC#CBr>>C#CBr.CCC(Cl)(Cl)NC=O,51.0 ± 0.8,-8.6 ± 0.8
CCC(N)(Cl)Cl.O=CC#CBr>>NC(Cl)(Cl)CCC(Br)=C=CO,70.0 ± 0.8,-25.8 ± 0.8
CC(C)=C(C)NOO>>C/C(=[NH+]/[O-])C(C)(C)O,12.5 ± 2.1,-60.8 ± 0.6
C/N=C1\OCN=CS1>>C=NC=S.CN=C=O,32.3 ± 0.6,+12.5 ± 0.6
C/N=C1\OCN=CS1>>[C-]#[N+]CO/C(S)=N\C,60.9 ± 0.6,+26.1 ± 0.6
C/N=C1\OCN=CS1>>C=N[C@@]12OCN[C@@H]1S2,67.8 ± 0.6,+14.7 ± 0.6